Computed reactions and their energies (gas phase, electronic energies; reactants and products apart; closed-shell steps only; ±3 kJ/mol)

Reactions of CC1C(=O)C(S)=NC1(C)C

| product | reaction energy (kJ/mol) |
|---|---|
| CC1C(=O)C(=S)NC1(C)C | -21 |
| C=C(C)/N=C(S)\C(O)=C/C | +150 |
| CC(C=O)C(C)(C)N=C=S | +35 |
| CC(=C=O)C(C)(C)/N=C/S | +127 |


Reactions of CN(OO)C(C)(F)S

| product | reaction energy (kJ/mol) |
|---|---|
| C=[N+]([O-])C(C)(F)S.O | -165 |
| CC(=S)N(C)OO.F | +3 |
| C[NH+](OO)C(C)(F)[S-] | +91 |


Reactions of C#COC(=O)C(C)N

| product | reaction energy (kJ/mol) |
|---|---|
| NC1CC[C]OC1=O | +47 |


Reactions of CC(=S)C(N)=S.COC#CNO

| product | reaction energy (kJ/mol) |
|---|---|
| COC(=C=NO)C(C)(S)C(N)=S | -182 |


Reactions of CC1(N=C=O)CCNC1

| product | reaction energy (kJ/mol) |
|---|---|
| CC1=CNCC1.N#CO | +167 |
| C=CNC/C(C)=N\C=O | +107 |
| C=NCC/C(C)=N\C=O | +113 |
| CC12CCN(C1)C(=O)N2 | -7 |


Reactions of N=CC1(Cl)CO1.O=C1OC(=O)C1=S

| product | reaction energy (kJ/mol) |
|---|---|
| O=C=C1SN[C@@H]([C@]2(Cl)CO2)OC1=O | -93 |
| N=CC1(Cl)COC(=O)C(=S)C(=O)O1 | -160 |